[R]c1ccc[nH]1 with hydrogen chloride: computed barriers for 9 substituents R (electronic energies, gas phase; reactants and products apart; lowest routes found; ±0.6 kcal/mol)

R = fluoro: Cl.Fc1ccc[nH]1 → Cl.FC1=NCC=C1

| R | barrier (kcal/mol) | reaction energy (kcal/mol) |
|---|---|---|
| hydroxy | 12 | +2 |
| tert-butyl | 14 | +12 |
| 2-thienyl | 17 | +12 |
| fluoro | 17 | +5 |
| carboxymethyl | 19 | +14 |
| methoxymethyl | 20 | +14 |
| propynyl | 20 | +16 |
| bromo | 21 | +11 |
| acetyl | 28 | +20 |